Ring closure (ring of 4), calculated (electronic energies, gas phase; from a machine-learned potential)

(barrier; kcal/mol)
C=N/C(=C\N)OCC>>CCOC1=NCC1N  44.0 ± 0.6
C=C(C#CC)C(C)=C=S>>CC#CC1=C(C)C(=S)C1  27.9 ± 0.6
CO/C(Br)=C(/Cl)C(C)=S>>COC1(Br)SC(C)=C1Cl  21.1 ± 0.6
C=C(C)/N=C(/SC)N(C)S>>CSC1(N(C)S)CC(C)=N1  41.7 ± 0.7
CO/C=C/C(C)=C(\N)Cl>>CO[C@H]1C=C(C)[C@]1(N)Cl  42.7 ± 0.6
C/C=C(\N)C(Cl)=C=O>>CC1C(=O)C(Cl)=C1N  12.7 ± 0.6
C[C@H]1C[C@](C)(N)CB[C@@H]1F>>CC1CC2(C)C[BH-]([NH2+]2)C1F  1.8 ± 0.7
C=C(O)C(=S)[SiH2]C>>C[SiH2]C1=C(O)CS1  36.6 ± 2.1
O=C=CC(=O)CF>>O=C1C=C(CF)O1  19.7 ± 0.5
C=C(N)C=C=C([SiH3])Cl>>NC1=C/C(=C(/[SiH3])Cl)C1  32.5 ± 0.6
CC(N)(C#CO)N=O>>CC1(N=O)[C-]=C(O)[NH2+]1  46.0 ± 0.6
BCC(=C)C=N>>BCC1=CNC1  52.1 ± 0.4